Easiest reactions found, calculated (electronic energies, gas phase; relative to the pair in contact; products in contact; ±2 kJ/mol)

C=[N+]([O-])[O-].OCCCl

| product | barrier (kJ/mol) | reaction energy (kJ/mol) |
|---|---|---|
| C=[N+]([O-])OCCO.[Cl-] | 88 | -36 |
| O=[N+]([O-])CCCO.[Cl-] | 97 | -148 |
| C=CO.C=[N+]([O-])O.[Cl-] | 146 | -18 |
| C=CO.C[N+](=O)[O-].[Cl-] | 149 | -101 |
| C[N+](=O)[O-].OC[CH-]Cl | 168 | 153 |
| O=[N+]([O-])CCCCl.[OH-] | 234 | 57 |
| C=[N+]([O-])OCCCl.[OH-] | 253 | 185 |